Calculated reactions, lowest barriers found (gas phase, electronic energies; reactants and products apart; ±0.6 kcal/mol)

C=[N+](C)[O-].NCc1ccc(F)cc1
  NCc1ccc(F)cc1.[CH]N(C)O   reaction energy 28.9 kcal/mol; activation energy 25.9 kcal/mol
  CN1C[C@H]2C=C(CN)C=C[C@@]2(F)O1   reaction energy -8.6 kcal/mol; activation energy 26.8 kcal/mol  ([3+2] cycloaddition)
  CN1C[C@]2(CN)C=CC(F)=C[C@@H]2O1   reaction energy 1.2 kcal/mol; activation energy 27.3 kcal/mol  (cycloaddition)
CC(Cl)C(C)(C)[SiH3]
  CC=C(C)C.[SiH3]Cl   reaction energy -7.8 kcal/mol; activation energy 39.7 kcal/mol
  CC([SiH3])C(C)(C)Cl   reaction energy -1.8 kcal/mol; activation energy 46.6 kcal/mol
  C=CC(C)(C)[SiH3].Cl   reaction energy 19.9 kcal/mol; activation energy 47.1 kcal/mol  (loss of hydrogen chloride)
  CC(C)C(C)([SiH3])Cl   reaction energy 0.5 kcal/mol; activation energy 60.3 kcal/mol
C=CC(=C)C.NCCN
  C=CC(C)CNCCN   reaction energy -12.5 kcal/mol; activation energy 50.3 kcal/mol  (addition)
  C=CC(C)(C)NCCN   reaction energy -14.7 kcal/mol; activation energy 53.9 kcal/mol  (addition)
  C=C(C)C(C)NCCN   reaction energy -14.1 kcal/mol; activation energy 62.4 kcal/mol  (addition)